Easiest reactions found, calculated (gas phase, no zero-point energy; reactants and products apart)

NC#C[C@@]1(N)O[C@]1(O)F
→ NC=C=C(N)OC(=O)F: activation energy 37.6 ± 0.7 kcal/mol; ΔE -28.0 ± 0.6 kcal/mol
→ NC#CC(N)(O)C(=O)F: activation energy 40.0 ± 0.6 kcal/mol; ΔE -19.3 ± 0.7 kcal/mol

* * *

CCC1=C=CCCC1CO
→ C=O.CCC1=CCCC=C1: activation energy 38.2 ± 0.4 kcal/mol; ΔE -19.7 ± 0.4 kcal/mol  (loss of formaldehyde)
→ OCC1CCC=CC12CC2: activation energy 38.5 ± 2.0 kcal/mol; ΔE -30.8 ± 0.4 kcal/mol
→ CC[C@@]12C=CCC[C@@H]1CO2: activation energy 46.4 ± 0.4 kcal/mol; ΔE -31.4 ± 0.4 kcal/mol
→ C=CC#CCC.C=CCO: activation energy 47.6 ± 0.4 kcal/mol; ΔE 19.0 ± 0.4 kcal/mol  (retro-[4+2] cycloaddition)
→ CCC1=C2C[C@@H]2C[C@@H]1CO: activation energy 60.4 ± 0.4 kcal/mol; ΔE 9.5 ± 0.4 kcal/mol
→ CC[C@@H]1C2=CCC[C@H]1CO2: activation energy 71.3 ± 0.5 kcal/mol; ΔE -2.7 ± 0.4 kcal/mol
→ C=O.CCC1=C=CCCC1: activation energy 92.3 ± 0.4 kcal/mol; ΔE 21.1 ± 0.4 kcal/mol  (loss of formaldehyde)

* * *

C1=NCP1.O[C@@]1(Cl)C[C@@H]1F
→ F[C@H]1C[C@]1(Cl)O[C@@H]1NCP1: activation energy 23.2 ± 0.8 kcal/mol; ΔE -13.2 ± 0.7 kcal/mol  (addition)
→ F[C@H]1C[C@]1(Cl)O[C@H]1NCP1: activation energy 23.7 ± 0.7 kcal/mol; ΔE -14.0 ± 0.7 kcal/mol  (addition)

* * *

CC(N)C(=C=N)ON=S
→ CC(N)C(=C=N)OS#N: activation energy 12.6 ± 2.1 kcal/mol; ΔE -25.1 ± 0.7 kcal/mol  ([1,2] shift of a group)
→ CC(N)C#CNSN=O: activation energy 35.0 ± 0.7 kcal/mol; ΔE 3.9 ± 0.6 kcal/mol  ([3,3] sigmatropic shift)

* * *

CC(C)(O)/C(N)=C(/N)F
→ CC(C)(O)C(N)=C=N.F: activation energy 47.9 ± 0.6 kcal/mol; ΔE 23.1 ± 0.6 kcal/mol  (loss of hydrogen fluoride)
→ CC1(C)O[C@@]1(N)[C@H](N)F: activation energy 53.7 ± 0.6 kcal/mol; ΔE 4.2 ± 0.6 kcal/mol
→ CC(C)=C(N)C(N)(O)F: activation energy 61.4 ± 0.6 kcal/mol; ΔE -8.1 ± 0.6 kcal/mol  ([1,3] shift of a group)

* * *

C=C(C)C1=CCC(C)(O)[SiH2]1
→ CC1=C2[SiH2][C@@](C)(O)C[C@@H]2C1: activation energy 47.9 ± 0.7 kcal/mol; ΔE 15.5 ± 0.7 kcal/mol  (ring closure (ring of 4))
→ C=C(C)C1=CC=C(C)[SiH2]1.O: activation energy 64.3 ± 0.7 kcal/mol; ΔE 5.8 ± 0.7 kcal/mol  (loss of water)
→ C=C(C)/C(=C/C)[SiH2]C(C)=O: activation energy 84.9 ± 0.7 kcal/mol; ΔE 9.2 ± 0.7 kcal/mol